Easiest reactions found, calculated (electronic energies, gas phase; products apart)

reactant: C#CC(C=C)SC#N
product: C#C/C=C/CN=C=S
barrier: 21.2 ± 0.6 kcal/mol
reaction energy: -8.3 ± 0.6 kcal/mol

reactant: C#CC(C=C)SC#N
product: C#C/C=C\CN=C=S
barrier: 21.9 ± 0.6 kcal/mol
reaction energy: -8.5 ± 0.6 kcal/mol

reactant: C#CC(C=C)SC#N
product: C=CC=C=CN=C=S
barrier: 24.4 ± 0.6 kcal/mol
reaction energy: -9.9 ± 0.6 kcal/mol

reactant: C#CC(C=C)SC#N
product: C#CC=C=C.N=C=S
barrier: 53.9 ± 0.6 kcal/mol
reaction energy: 23.9 ± 0.6 kcal/mol

reactant: C#CC(C=C)SC#N
product: C#C.C=C=CSC#N
barrier: 70.1 ± 0.6 kcal/mol
reaction energy: 37.6 ± 0.6 kcal/mol

reactant: C=CC(Oc1ccccc1)SC#N
product: S=C=NC/C=C/Oc1ccccc1
barrier: 19.6 ± 0.9 kcal/mol
reaction energy: -5.7 ± 0.9 kcal/mol

reactant: C=CC(Oc1ccccc1)SC#N
product: S=C=NC/C=C\Oc1ccccc1
barrier: 19.8 ± 0.9 kcal/mol
reaction energy: -6.3 ± 0.9 kcal/mol

reactant: C=CC(Oc1ccccc1)SC#N
product: C=C=COc1ccccc1.N=C=S
barrier: 49.3 ± 0.9 kcal/mol
reaction energy: 29.6 ± 0.9 kcal/mol

reactant: C=CC(C#N)SC#N
product: N#C/C=C/CN=C=S
barrier: 21.6 ± 0.6 kcal/mol
reaction energy: -10.2 ± 0.6 kcal/mol

reactant: C=CC(C#N)SC#N
product: N#C/C=C\CN=C=S
barrier: 22.0 ± 0.6 kcal/mol
reaction energy: -9.4 ± 0.6 kcal/mol

reactant: C=CC(C#N)SC#N
product: C=CC=C=NN=C=S
barrier: 52.3 ± 0.6 kcal/mol
reaction energy: 43.4 ± 0.6 kcal/mol

reactant: C=CC(C#N)SC#N
product: C#C.N#CSC=C=N
barrier: 82.0 ± 0.6 kcal/mol
reaction energy: 60.5 ± 0.6 kcal/mol

reactant: C=CC(SC#N)c1ccc(Cl)cc1
product: S=C=NC/C=C/c1ccc(Cl)cc1
barrier: 20.9 ± 0.9 kcal/mol
reaction energy: -6.3 ± 0.9 kcal/mol

reactant: C=CC(SC#N)c1ccc(Cl)cc1
product: C=C/C=C1\C=CC(Cl)=CC1N=C=S
barrier: 35.5 ± 1.0 kcal/mol
reaction energy: 22.4 ± 0.9 kcal/mol

reactant: C=CC(SC#N)c1ccc(Cl)cc1
product: C=CC(=S)c1ccc(Cl)cc1.[C-]#[NH+]
barrier: 77.2 ± 2.2 kcal/mol
reaction energy: 32.0 ± 0.9 kcal/mol

reactant: C=CC(SC#N)c1ccc(Cl)cc1
product: N#CS/C=C/CC1C=C=CC=C1Cl
barrier: 102.7 ± 0.9 kcal/mol
reaction energy: 77.1 ± 0.9 kcal/mol